Loss of formaldehyde, calculated reaction energy and barrier (gas phase, electronic energies; products apart; closed-shell steps only; from a machine-learned potential)

(reaction energy, barrier; kcal/mol)
CC(C)CC(C)(C=N)C=O → C=O.CC(=C=N)CC(C)C: 34.5 ± 0.7, 82.0 ± 0.7
COC(=S)CCO → C=O.COC(C)=S: 20.0 ± 0.5, 93.2 ± 0.5
COC(=S)CC#N → C=O.N#CCC=S: 28.4 ± 0.5, 78.9 ± 0.5
S=C(CBr)OCCl → C=O.ClS[C]CBr: 51.8 ± 0.5, 59.3 ± 0.5
OCCCOC(=S)CBr → C=O.CCOC(=S)CBr: 17.3 ± 0.6, 95.3 ± 0.6
COC(=S)CP(C)C → C=O.CP(C)CC=S: 27.9 ± 0.6, 82.7 ± 0.6
C=C(CNN)[SiH2]C=O → C=C1CNN[SiH2]1.C=O: -2.7 ± 0.6, 51.7 ± 0.6
O=[N+]([O-])COC(=S)Cc1ccc(Cl)cc1 → C=O.O=NSC(=O)Cc1ccc(Cl)cc1: 2.4 ± 1.1, 50.5 ± 1.1
CP(C)CC(=S)OCCl → C=O.CP(C)CC(=S)Cl: 22.4 ± 0.6, 58.3 ± 0.7
CC[SiH2]C(F)/C(C)=C/OC → C=C(C)C(F)[SiH2]CC.C=O: 12.2 ± 0.7, 81.5 ± 2.1
COC(=S)CN → C=O.NCC=S: 28.3 ± 0.4, 78.1 ± 0.5
C=C(SCl)C(O)(F)OC → C/C(SCl)=C(\O)F.C=O: 18.9 ± 0.6, 51.1 ± 0.7
O=[N+]([O-])COC(=S)CC(F)(F)F → C=O.O=NOC(=S)CC(F)(F)F: 21.0 ± 0.8, 57.3 ± 0.8
COC(=S)CCC#N → C=O.N#CCCC=S: 29.4 ± 0.6, 81.3 ± 0.6
COCCC(=S)OC → C=O.COCCC=S: 28.7 ± 0.6, 82.4 ± 0.6
CC(=S)OCc1cccs1 → C=O.CC(=S)c1cccs1: 19.8 ± 0.7, 75.0 ± 0.7
C=C(SCl)C(O)(F)OC → C/C(SCl)=C(/O)F.C=O: 14.6 ± 0.6, 45.4 ± 0.7